Calculated reactions (gas phase, no zero-point energy; from a machine-learned potential)

{"reactant": "C1CC2(CO1)OO2", "reactions_ev": [{"product": "O=C1CCOCO1", "barrier": 1.18, "error": 0.09}, {"product": "C=COCC(=O)O", "barrier": 1.76, "error": 0.09}, {"product": "OOC1=COCC1", "barrier": 2.94, "error": 0.01}, {"product": "OOC1=CCOC1", "barrier": 2.94, "error": 0.01}]}
{"reactant": "O=NC1=C(Br)CC1", "reactions_ev": [{"product": "C=C(Br)C(=C)N=O", "barrier": 1.55, "error": 0.02, "type": "ring opening"}, {"product": "O/N=C1\\CC=C1Br", "barrier": 3.01, "error": 0.02, "type": "[1,5] hydrogen shift"}]}
{"reactant": "CCSC(=C=O)SC1CC1", "reactions_ev": [{"product": "CCS[C@]12S[C@H]1CCC2=O", "barrier": 1.89, "error": 0.03}, {"product": "CCS/C(=C\\[O-])[S+]=C1CC1", "barrier": 2.42, "error": 0.03, "type": "[1,4] hydrogen shift"}, {"product": "C=C.O=CC(=S)SC1CC1", "barrier": 2.5, "error": 0.03, "type": "loss of ethylene"}, {"product": "C/C=C/SC(=C=O)SCC", "barrier": 2.94, "error": 0.09}, {"product": "C1=CC1.CCSC(=S)C=O", "barrier": 2.99, "error": 0.03}, {"product": "CCS[C@H]1S[C@@H]2C[C@@H]2C1=O", "barrier": 3.04, "error": 0.03}, {"product": "CCS[C@]12CC[C@H](S1)C2=O", "barrier": 3.23, "error": 0.09}, {"product": "CCSC#CO.S=C1CC1", "barrier": 3.23, "error": 0.03}]}
{"reactant": "CCC(Cl)C=C=CCN", "reactions_ev": [{"product": "C/C=C/C=C=CCN.Cl", "barrier": 2.2, "error": 0.03, "type": "loss of hydrogen chloride"}, {"product": "C#CCC(Cl)CC.C=N", "barrier": 2.22, "error": 0.03}, {"product": "C=CC#CC(Cl)CC.N", "barrier": 2.47, "error": 0.03, "type": "loss of ammonia"}, {"product": "CC[C@H](Cl)/C=C/[C@H]1CN1", "barrier": 2.56, "error": 0.03}, {"product": "C=C=CC(Cl)CC.C=N", "barrier": 4.35, "error": 0.03}]}
{"reactant": "C=C(SC)C(F)=C(C)C", "reactions_ev": [{"product": "CSC1=C(F)C(C)(C)C1", "barrier": 1.78, "error": 0.03, "type": "ring closure (ring of 4)"}, {"product": "C=C=C(F)C(C)C.C=S", "barrier": 2.47, "error": 0.03}, {"product": "C=C=C(F)C(=C)C.CS", "barrier": 2.93, "error": 0.03, "type": "loss of methanethiol"}, {"product": "C=[S+][C-](C)C(F)=C(C)C", "barrier": 3.45, "error": 0.09, "type": "[1,4] hydrogen shift"}]}
{"reactant": "BCC(=C)CCl", "reactions_ev": [{"product": "CC1(CCl)BC1", "barrier": 1.07, "error": 0.02}, {"product": "ClCC1CBC1", "barrier": 1.34, "error": 0.02}, {"product": "BCC1(Cl)CC1", "barrier": 2.98, "error": 0.09}]}